Computed reactions and barriers (gas phase, electronic energies; products apart; closed-shell steps only; from a machine-learned potential, ±0.7 kcal/mol)

reactant: C=CCCC[NH:1][P:2](CC)[OH:3]
product: C=CCCC/[N:1]=[P:2]/CC.[OH2:3]
bonds: broken N1–H4, P2–O3; formed O3–H4
barrier: 58.9 kcal/mol
reaction energy: 39.7 kcal/mol

reactant: CCP(O)[NH:3]CCC[CH:2]=[CH2:1]
product: CCP(O)[N:3]1CCC[CH:2]1[CH3:1]
bonds: broken N3–H4; formed C1–H4, C2–N3
barrier: 59.6 kcal/mol
reaction energy: -14.7 kcal/mol

reactant: C=CC[CH2:1][CH2:2][NH:3]P(O)CC
product: C=CC[CH:1]=[CH2:2].CCP(O)[NH2:3]
bonds: broken C1–H4, C2–N3; formed N3–H4
barrier: 80.9 kcal/mol
reaction energy: 17.1 kcal/mol

reactant: CCP(O)[NH:3]CCC[CH:2]=[CH2:1]
product: CCP(O)[N:3]1CCC[CH2:2][CH2:1]1
bonds: broken N3–H4; formed C1–N3, C2–H4
barrier: 92.9 kcal/mol
reaction energy: -10.1 kcal/mol

reactant: CCP(O)N[CH2:3]CC[CH:2]=[CH2:1]
product: CCP(O)N[CH:3]1CC[CH2:2][CH2:1]1
bonds: broken C3–H4; formed C1–C3, C2–H4
barrier: 102.3 kcal/mol
reaction energy: -16.4 kcal/mol

reactant: C=CC[CH2:1][CH2:2][NH:3]P(O)CC
product: C=CC[CH3:1].CCP(O)[N:3]=[CH2:2]
bonds: broken C1–C2, N3–H4; formed C1–H4
barrier: 106.2 kcal/mol
reaction energy: 23.1 kcal/mol

reactant: CC1(C)[SiH2]N[CH:1]([CH2:2][OH:3])C1(C)C
product: CC1(C)[SiH2]N[C:1](=[CH2:2])C1(C)C.[OH2:3]
bonds: broken C1–H4, C2–O3; formed O3–H4
barrier: 74.3 kcal/mol
reaction energy: 3.3 kcal/mol

reactant: CC1(C)[SiH2][NH:1][CH:2]([CH2:3]O)C1(C)C
product: CC(C)([SiH2][NH2:1])C(C)(C)/[CH:2]=[CH:3]/O
bonds: broken N1–C2, C3–H4; formed N1–H4
barrier: 76.9 kcal/mol
reaction energy: 8.9 kcal/mol

reactant: C[C:1]1(C)[SiH2]NC(CO)[C:2]1(C)[CH3:3]
product: C[CH:1](C)[SiH2]NC(CO)[C:2](C)=[CH2:3]
bonds: broken C1–C2, C3–H4; formed C1–H4
barrier: 96.0 kcal/mol
reaction energy: 13.6 kcal/mol

reactant: CC1(C)[SiH2]N[CH:1]([CH2:2][OH:3])C1(C)C
product: CC1(C)[SiH2]N[CH2:1]C1(C)C.[CH2:2]=[O:3]
bonds: broken C1–C2, O3–H4; formed C1–H4
barrier: 98.4 kcal/mol
reaction energy: 20.5 kcal/mol